Computed barriers for different R in [R]C1=CC2CCC1C2 (gas phase, electronic energies; closed-shell steps only; lowest routes found)

R = carboxymethyl: O=C(O)CC1=C[C@@H]2CC[C@H]1C2 → C=C[C@H]1CC=C[C@@H]1CC(=O)O

barrier, reaction energy (kJ/mol)
methylthio: 323 ± 3, 51 ± 3
H: 315 ± 1, 33 ± 1
silyl: 306 ± 2, 49 ± 2
carboxymethyl: 319 ± 2, 37 ± 2
trifluoromethyl: 317 ± 3, 32 ± 3
cyano: 313 ± 3, 49 ± 3
ethynyl: 313 ± 2, 55 ± 2
methoxymethyl: 319 ± 2, 38 ± 2
bromo: 322 ± 2, 28 ± 2
trifluoromethoxy: 333 ± 4, 30 ± 4
fluoromethyl: 322 ± 3, 37 ± 3
carbamoyl: 306 ± 3, 44 ± 3
cyanomethyl: 323 ± 3, 40 ± 3
dihydroxyboryl: 303 ± 3, 51 ± 3
mercapto: 323 ± 2, 47 ± 2
trimethylsilyl: 305 ± 3, 48 ± 3